Lowest calculated barriers found (gas phase, no zero-point energy; relative to separate molecules; products apart, ions in contact; closed-shell steps only; from a machine-learned potential)

Reactions of COC1(C#CO)CC1
- CO.O=C=C=C1CC1: barrier 210 ± 1 kJ/mol; ΔE = 44 ± 1 kJ/mol
- C=O.OC=C=C1CC1: barrier 218 ± 1 kJ/mol; ΔE = 52 ± 1 kJ/mol
- OC1COC2=C1CC2: barrier 235 ± 2 kJ/mol; ΔE = -110 ± 1 kJ/mol
- CCC(=C=C=O)OC: barrier 238 ± 2 kJ/mol; ΔE = -173 ± 2 kJ/mol
- COC1(C=C=O)CC1: barrier 249 ± 1 kJ/mol; ΔE = -132 ± 1 kJ/mol
Reactions of [N-]=[N+]=CCCO.c1ccoc1
- OCC[C@@H]1N=N[C@H]2C=CO[C@H]21: barrier 82 ± 3 kJ/mol; ΔE = -97 ± 3 kJ/mol
- OCC[C@@H]1N=N[C@H]2OC=C[C@@H]12: barrier 94 ± 3 kJ/mol; ΔE = -103 ± 3 kJ/mol
- OCC/C=N/N1[C@@H]2C=CO[C@@H]21: barrier 134 ± 4 kJ/mol; ΔE = 38 ± 3 kJ/mol
- OCCC#[N+][N-]C1CC=CO1: barrier 190 ± 3 kJ/mol; ΔE = 63 ± 3 kJ/mol
Reactions of C[SiH2]COC(S)SN
- C[SiH2]CO.NSC=S: barrier 162 ± 2 kJ/mol; ΔE = 35 ± 2 kJ/mol
- C[SiH2]COC=S.NS: barrier 167 ± 2 kJ/mol; ΔE = 50 ± 2 kJ/mol
- C[SiH2]OC[SH+][CH-]SN: barrier 249 ± 2 kJ/mol; ΔE = 74 ± 2 kJ/mol
- C[SiH](C)OC(S)SN: barrier 270 ± 2 kJ/mol; ΔE = -195 ± 2 kJ/mol
- C[SiH](N)COC(S)S: barrier 300 ± 2 kJ/mol; ΔE = -133 ± 2 kJ/mol
Reactions of Br.C=[N+]=[N-]
- C/N=N\Br: barrier 6 ± 1 kJ/mol; ΔE = -47 ± 1 kJ/mol
- C[N+](=[N-])Br: barrier 10 ± 1 kJ/mol; ΔE = -31 ± 1 kJ/mol
- CBr.N#N: barrier 33 ± 2 kJ/mol; ΔE = -281 ± 1 kJ/mol
- N=NCBr: barrier 80 ± 1 kJ/mol; ΔE = -45 ± 1 kJ/mol
- C=[N+]([NH-])Br: barrier 144 ± 1 kJ/mol; ΔE = 94 ± 2 kJ/mol
Reactions of C=C(Cl)C1(Cl)CCON=C1C
- C=C(Cl)C1=CCON=C1C.Cl: barrier 232 ± 4 kJ/mol; ΔE = 62 ± 3 kJ/mol
- C=C(Cl)C(Cl)(CC=O)C(C)=N: barrier 241 ± 9 kJ/mol; ΔE = -105 ± 3 kJ/mol
- CC#N.ClC1=C(Cl)COCC1: barrier 260 ± 9 kJ/mol; ΔE = -98 ± 3 kJ/mol
- C=C.C=C(Cl)/C(Cl)=C(\C)N=O: barrier 301 ± 3 kJ/mol; ΔE = 216 ± 3 kJ/mol
- C=C=NOCC/C(Cl)=C(/C)Cl: barrier 312 ± 3 kJ/mol; ΔE = 132 ± 3 kJ/mol
- C=C(Cl)C1=CC[OH+]N=C1C.[Cl-]: barrier 326 ± 3 kJ/mol; ΔE = 252 ± 3 kJ/mol
- C=CC(Cl)(C(=C)Cl)/C(C)=N\O: barrier 352 ± 3 kJ/mol; ΔE = 62 ± 3 kJ/mol
- C=C[C@@](Cl)(C(=C)Cl)[C@@H](C)N=O: barrier 364 ± 3 kJ/mol; ΔE = 126 ± 3 kJ/mol
Reactions of [N-]=[N+]=CB(O)O.[SiH4]
- OB(O)C/N=N\[SiH3]: barrier 137 ± 2 kJ/mol; ΔE = -44 ± 2 kJ/mol
- N#N.OB(O)C[SiH3]: barrier 153 ± 2 kJ/mol; ΔE = -285 ± 2 kJ/mol
- OBO.[N-]=[N+]=C[SiH3]: barrier 160 ± 2 kJ/mol; ΔE = 33 ± 2 kJ/mol
- [H][H].[N-]=[N+]=CB(O)O[SiH3]: barrier 167 ± 2 kJ/mol; ΔE = -69 ± 2 kJ/mol
- [H][H].[N-]=[N+]=C([SiH3])B(O)O: barrier 261 ± 2 kJ/mol; ΔE = 3 ± 2 kJ/mol
Reactions of C=C1C2SCN12.CC1(C)CC1=O
- CC1(C)C=C1OC[C@@H]1[C@@H]2SCN12: barrier 215 ± 4 kJ/mol; ΔE = -8 ± 4 kJ/mol
Reactions of C=COC.[N-]=[N+]=CB(O)O
- CO[C@@H]1C[C@@H](B(O)O)N=N1: barrier 108 ± 3 kJ/mol; ΔE = -107 ± 3 kJ/mol
- CO[C@@H]1C[C@H](B(O)O)N=N1: barrier 110 ± 3 kJ/mol; ΔE = -98 ± 3 kJ/mol
- CO[C@@H]1CN=N[C@@H]1B(O)O: barrier 119 ± 3 kJ/mol; ΔE = -102 ± 3 kJ/mol
- COC(C)N=[N+]=C=[B-](O)O: barrier 163 ± 3 kJ/mol; ΔE = 1 ± 3 kJ/mol
- COC1CN1/N=C/B(O)O: barrier 168 ± 3 kJ/mol; ΔE = 25 ± 3 kJ/mol
- COCCN=[N+]=C=[B-](O)O: barrier 182 ± 3 kJ/mol; ΔE = 33 ± 3 kJ/mol